Calculated barriers (gas phase, electronic energies; relative to separate molecules; closed-shell steps only)

product, barrier (kcal/mol)

Reactions of C=C[C@H](C)[C@H]1CS1
C=C/C(C)=C/CS	57.1 ± 0.5
C=CC(C)/C=C\S	58.6 ± 2.1
C=CC(C)C(=C)S	60.7 ± 2.1


Reactions of C1=CCCPC=1.O=C(F)c1nccs1
O=C(F)[C@]12N=C[C@H](S1)C1=CCCP[C@H]12	9.4 ± 1.0  ([4+2] cycloaddition)
O=C(F)[C@]12N=C[C@H](S1)[C@@H]1PCCC=C12	9.4 ± 1.0  ([4+2] cycloaddition)
OC(F)(C1=CPCC=C1)c1nccs1	31.6 ± 1.0  (addition)
O=C(F)[C@H]1N=C[C@H](P2C=C=CCC2)S1	45.0 ± 1.0  (addition)
O=C(F)C1=N[C@H]([C@H]2C#CPCC2)CS1	51.1 ± 1.0  (addition)


Reactions of C/C=C1/OP1C.NC(N=O)NS
CCC1(O/N=C(\N)NS)OP1C	27.0 ± 0.9  (addition)


Reactions of C1N[C@H]2C[C@@H]1O2.CC(CO)ON
C[C@@H](CO)ON[C@@H]1CN[C@H](O)C1	49.8 ± 0.8


Reactions of C=C(Br)[C@]1(C)O[C@H]1C
CC1=C(Br)COC1C	53.8 ± 2.1  ([1,3] shift of a group)
CC(=O)/C(C)=C(\C)Br	56.0 ± 2.1
C=C(Br)C(=C)C(C)O	62.0 ± 0.6
C=CC(C)(O)C(=C)Br	65.1 ± 0.6
Br.C#C[C@]1(C)O[C@H]1C	68.9 ± 0.6  (loss of hydrogen bromide)


Reactions of C/C=C(/CCl)C(=O)C(C)=O
C=C/C(CCl)=C(\O)C(C)=O	33.8 ± 0.7  ([1,5] hydrogen shift)
C=CC(=C)C(=O)C(C)=O.Cl	56.4 ± 0.7  (loss of hydrogen chloride)
C=CC(=C=O)CCl.CC=O	69.9 ± 0.7  (loss of acetaldehyde)
C=C(O)C(=O)/C(=C\C)CCl	73.4 ± 0.7  ([1,3] hydrogen shift)
C=C[C@]1(CCl)O[C@@H](C)C1=O	75.1 ± 0.8


Reactions of C[C@H]1O[C@@]1(Cl)N=O
C=CO/C(Cl)=N\O	33.7 ± 0.5
CC=O.[O-][N+]#CCl	35.0 ± 2.1  (retro-[2+1] cycloaddition)
CC1ON=C(Cl)O1	39.0 ± 0.5  ([1,3] shift of a group)
CC(Cl)C(=O)N=O	40.6 ± 0.6
CC([O-])C(Cl)=[N+]=O	41.1 ± 2.1  (ring opening)
CC(N=O)C(=O)Cl	45.5 ± 2.1
C=CC(O)(Cl)N=O	58.1 ± 0.5


Reactions of c1ccc(C[BH-]2C[SH+]2)cc1
C1=CCC2(C=C1)C[BH-]1C[S+]12	38.7 ± 0.7
SCB1CC12C=CC=CC2	57.2 ± 0.7
C1=CC2C[BH-]3C[S+]3C2C=C1	64.0 ± 0.8
C1=CC2(C=CC1)C[B-]21C[SH+]1	81.5 ± 0.7
C1=CC2C(=CC1)C[BH-]1[SH+]C12	95.0 ± 0.7